Calculated relative energies of isomers, kJ/mol (electronic energies, gas phase; best shapes found; ±2 kJ/mol)

C=C[C@@H](C)[C@H](C)P  0
C=CCCC(C)P  3
CC(P)C1CCC1  12
PCCC1CCC1  18